Calculated reactions, lowest barriers found (gas phase, no zero-point energy; products apart; from a machine-learned potential)

# C=CCOC(C)CCN
  C=CC.CC(=O)CCN   ΔE = -4.3 ± 0.6 kcal/mol, activation energy 46.1 ± 0.6 kcal/mol  (loss of propene)
  C=CC=O.CCCCN   ΔE = 3.2 ± 0.6 kcal/mol, activation energy 89.4 ± 2.1 kcal/mol
  C[C@@H]1CO[C@@]1(C)CCN   ΔE = -4.6 ± 0.6 kcal/mol, activation energy 93.3 ± 0.6 kcal/mol
  C=CCOC(CC)CN   ΔE = 0.4 ± 0.6 kcal/mol, activation energy 99.6 ± 0.6 kcal/mol